[R]c1ccco1 with hydroxyborane (addition): calculated barriers against R (gas phase, no zero-point energy; relative to separate molecules; lowest routes found; from a machine-learned potential, ±0.6 kcal/mol)

R = bromo: BO.Brc1ccco1 → OBC1(Br)C=CCO1

| R | barrier (kcal/mol) | reaction energy (kcal/mol) |
|---|---|---|
| chloro | 33.8 | -21.7 |
| H | 34.3 | -12.9 |
| 4-pyridyl | 36.2 | -9.5 |
| propynyl | 38.0 | -7.0 |
| fluoromethyl | 36.4 | -12.3 |
| bromo | 32.5 | -24.9 |
| 2-hydroxyethyl | 36.5 | -9.9 |
| formyl | 37.3 | -10.7 |
| chloromethyl | 35.0 | -10.1 |
| fluoro | 32.8 | -22.0 |
| methoxymethyl | 33.6 | -12.4 |
| hydroxymethyl | 31.7 | -13.2 |
| dimethylphosphino | 35.7 | -13.3 |